Isomers by computed energy, kcal/mol (gas phase, electronic energies; best shapes found)

CC1=C(C(=O)F)C(=O)C=C1F < C#CC(C)(F)C(=C=O)C(=O)F < C#C[C@]1(F)CC(=O)[C@@H]1C(=O)F < CC(F)=C=COC(F)=C=C=O < CC(F)=C=COC#CC(=O)F
0.0, 32.7 ± 0.8, 40.3 ± 0.8, 72.0 ± 0.8, 78.5 ± 0.8

---

COC=C(CCl)CCl < C=C(CCl)C(Cl)OC < CO[C@H](Cl)[C@H]1C[C@@H]1Cl < COC(Cl)C1(Cl)CC1
0.0, 0.8 ± 0.6, 7.0 ± 0.6, 7.6 ± 0.6

---

CCC1=CC(C)=CC1 < CCC1=CCC(C)=C1 < C=C1C=C(CC)CC1 < CCC1=CC(C)C=C1
0.0, 0.2 ± 0.3, 1.6 ± 0.3, 2.6 ± 0.3

---

CC1(C)CN(N)C(O)(Cl)CN1 < C=C(C)CN(N)C(O)(Cl)CN < CC1(C)[CH-]N(N)C(O)(Cl)C[NH2+]1
0.0, 21.6 ± 0.8, 71.0 ± 0.8

---

CPN(C)CC(S)BF < CPN(C)CC(F)BS < BSC(F)CN(C)PC < CPN(C)CC1(F)[BH2-][SH+]1
0.0, 21.9 ± 0.6, 31.5 ± 0.6, 48.3 ± 0.6

---

CC1=C(C)[C@H](C)O[C@@H]1S < C[C@H]1[C@H](C)O[C@@H]2S[C@]12C < C/C(C=S)=C(\C)C(C)O < C/C=C(\C)C(C)OC=S < C=C/C(C)=C(/C)C(O)S
0.0, 1.3 ± 0.6, 11.6 ± 0.7, 16.3 ± 0.6, 16.5 ± 0.6

---

C/C(=N/O)N(CO)C(N)CO < N[C@H]1COC[C@@H](NO)N1CO < C=C(NO)N(CO)C(N)CO
0.0, 7.0 ± 0.8, 15.3 ± 0.8

---

C=CC1=CC=C(F)SC1 < C=C=C1CC=C(F)SC1 < C=C1CC(C(F)=S)C1=C < C#CC(=C)CCC(F)=S < C#CC(=C)C/C=C(/F)S < C=C1[C@]23CS[C@@]1(F)[C@@H]2C3 < C=C=C1C[C-]2C(F)[S+]2C1
0.0, 18.5 ± 0.6, 20.7 ± 0.6, 28.5 ± 0.6, 37.9 ± 0.6, 58.0 ± 0.7, 74.1 ± 0.6

---

C=C(C)C(/C=C\CC)NN < CC(C)=C(CC1CC1)NN < C=C(C)C(CC1CC1)NN < CC1(C)NNC1CC1CC1
0.0, 3.8 ± 0.7, 4.6 ± 0.7, 8.2 ± 0.7

---

C=C1C[C@@H]2CC[C@@]1(Cl)[C@@H]2O < O=CC(Cl)=C1CCCCC1 < O=CC1CCC/C(=C\Cl)C1 < Cl[C@@]12O[C@@H]1[C@H]1CCC[C@@H]2C1 < O[C@H]1C(Cl)=C2CCC[C@H]1C2
0.0, 1.1 ± 0.7, 1.8 ± 0.7, 6.8 ± 0.7, 28.2 ± 0.7